Calculated reactions (electronic energies, gas phase; ±3 kJ/mol)

reactant: FC1=C(Cl)C(F)NCN1
product: F.FC1=NCNC=C1Cl
barrier: 142 kJ/mol

reactant: FC1=C(Cl)C(F)NCN1
product: F.FC1=C(Cl)C=NCN1
barrier: 155 kJ/mol

reactant: FC1=C(Cl)C(F)NCN1
product: C=NC(F)/C(Cl)=C(\N)F
barrier: 215 kJ/mol

reactant: FC1=C(Cl)C(F)NCN1
product: FC1=C(Cl)C(F)[NH2+]C[N-]1
barrier: 234 kJ/mol

reactant: FC1=C(Cl)C(F)NCN1
product: N=C(F)/C(Cl)=C\NCF
barrier: 257 kJ/mol

reactant: FC1=C(Cl)C(F)NCN1
product: C=N[C@@H](F)[C@@H](Cl)C(=N)F
barrier: 265 kJ/mol

---

reactant: O/C=N\SC#CC1CO1
product: [O-]/C=N\[S+]=C=CC1CO1
barrier: 117 kJ/mol

reactant: O/C=N\SC#CC1CO1
product: O=CC=C=CS/N=C\O
barrier: 332 kJ/mol

---

reactant: CCCC(=O)SC(C)=O
product: CCCC(=O)OC(C)=S
barrier: 76 kJ/mol

reactant: CCCC(=O)SC(C)=O
product: C=C=O.CCCC(O)=S
barrier: 149 kJ/mol

reactant: CCCC(=O)SC(C)=O
product: CC(O)=S.CCC=C=O
barrier: 150 kJ/mol

reactant: CCCC(=O)SC(C)=O
product: C=C(O)SC(=O)CCC
barrier: 288 kJ/mol

reactant: CCCC(=O)SC(C)=O
product: CC/C=C(\O)SC(C)=O
barrier: 302 kJ/mol